Lowest calculated barriers found (electronic energies, gas phase; reactants and products apart; closed-shell steps only)

Reactant: CN1C2=C(S)C21.FC(Cl)PCl
Product: CN1C=C(S)C1=[PH](Cl)C(F)Cl
Reaction energy: -29 ± 1 kcal/mol
Barrier: -1 ± 1 kcal/mol

Reactant: CN1C2=C(S)C21.FC(Cl)PCl
Product: CN1C=C(S)[C@@H]1P(Cl)[C@H](F)Cl
Reaction energy: -79 ± 1 kcal/mol
Barrier: 2 ± 1 kcal/mol

* * *

Reactant: CNC(=C=S)C(C)(Cl)CN
Product: CNC1=C([S-])[NH2+]CC1(C)Cl
Reaction energy: -8 ± 1 kcal/mol
Barrier: 6 ± 1 kcal/mol

Reactant: CNC(=C=S)C(C)(Cl)CN
Product: CN[C@@]1(C=S)C[C@]1(Cl)CN
Reaction energy: 8 ± 1 kcal/mol
Barrier: 45 ± 2 kcal/mol

Reactant: CNC(=C=S)C(C)(Cl)CN
Product: C=N.CC(Cl)(C#CS)CN
Reaction energy: 33 ± 1 kcal/mol
Barrier: 50 ± 1 kcal/mol

Reactant: CNC(=C=S)C(C)(Cl)CN
Product: C/C(Cl)=C\N.CNC#CS
Reaction energy: 36 ± 1 kcal/mol
Barrier: 59 ± 1 kcal/mol

Reactant: CNC(=C=S)C(C)(Cl)CN
Product: C/N=C(/C=S)C(C)(Cl)CN
Reaction energy: 3 ± 1 kcal/mol
Barrier: 60 ± 2 kcal/mol

Reactant: CNC(=C=S)C(C)(Cl)CN
Product: C=C(Cl)CN.CNC#CS
Reaction energy: 40 ± 1 kcal/mol
Barrier: 63 ± 1 kcal/mol

Reactant: CNC(=C=S)C(C)(Cl)CN
Product: CN[C@@H]1[C]SNC[C@@]1(C)Cl
Reaction energy: 27 ± 1 kcal/mol
Barrier: 68 ± 1 kcal/mol

* * *

Reactant: CCSSC1=NSCC1
Product: CC=S.S=C1CCSN1
Reaction energy: 25 ± 1 kcal/mol
Barrier: 40 ± 1 kcal/mol

Reactant: CCSSC1=NSCC1
Product: CC=S.SC1=NSCC1
Reaction energy: 27 ± 1 kcal/mol
Barrier: 70 ± 2 kcal/mol

Reactant: CCSSC1=NSCC1
Product: C=C.SSC1=NSCC1
Reaction energy: 28 ± 1 kcal/mol
Barrier: 76 ± 1 kcal/mol

Reactant: CCSSC1=NSCC1
Product: C/C=C(\N=S)SSCC
Reaction energy: 37 ± 2 kcal/mol
Barrier: 83 ± 1 kcal/mol

* * *

Reactant: N#CC(F)(Br)C1CC1
Product: N#C[C@@]1(F)CC[C@H]1Br
Reaction energy: -8 ± 1 kcal/mol
Barrier: 58 ± 2 kcal/mol

Reactant: N#CC(F)(Br)C1CC1
Product: N#C/C(F)=C/CCBr
Reaction energy: -11 ± 1 kcal/mol
Barrier: 58 ± 2 kcal/mol

Reactant: N#CC(F)(Br)C1CC1
Product: N#C/C(F)=C\CCBr
Reaction energy: -11 ± 1 kcal/mol
Barrier: 59 ± 2 kcal/mol

Reactant: N#CC(F)(Br)C1CC1
Product: FC1=NC1(Br)C1CC1
Reaction energy: 34 ± 1 kcal/mol
Barrier: 67 ± 1 kcal/mol

Reactant: N#CC(F)(Br)C1CC1
Product: C=CCC(F)(Br)C#N
Reaction energy: -5 ± 1 kcal/mol
Barrier: 70 ± 1 kcal/mol

Reactant: N#CC(F)(Br)C1CC1
Product: F.N#CC(Br)=C1CC1
Reaction energy: 18 ± 1 kcal/mol
Barrier: 75 ± 1 kcal/mol

Reactant: N#CC(F)(Br)C1CC1
Product: C=C(C)C(F)(Br)C#N
Reaction energy: -6 ± 1 kcal/mol
Barrier: 75 ± 2 kcal/mol

Reactant: N#CC(F)(Br)C1CC1
Product: N#C/C(Br)=C/CCF
Reaction energy: -10 ± 1 kcal/mol
Barrier: 75 ± 1 kcal/mol

Reactant: N#CC(F)(Br)C1CC1
Product: F[C@@]1(Br)[C]N[C@@H]2C[C@@H]21
Reaction energy: 34 ± 1 kcal/mol
Barrier: 91 ± 1 kcal/mol

Reactant: N#CC(F)(Br)C1CC1
Product: N=C1[C@@H]2C[C@@H]2[C@]1(F)Br
Reaction energy: 15 ± 1 kcal/mol
Barrier: 103 ± 1 kcal/mol

* * *

Reactant: C/C=C(\C)CN(C)NN
Product: C/C=C(\C)CNC.N=N
Reaction energy: 1 ± 1 kcal/mol
Barrier: 52 ± 1 kcal/mol

* * *

Reactant: CCC(=N\C)/C(Br)=C\N
Product: CC/C(NC)=C(\Br)C=N
Reaction energy: -1 ± 1 kcal/mol
Barrier: 7 ± 1 kcal/mol

Reactant: CCC(=N\C)/C(Br)=C\N
Product: Br.CC/C(C#CN)=N\C
Reaction energy: 41 ± 1 kcal/mol
Barrier: 75 ± 1 kcal/mol

Reactant: CCC(=N\C)/C(Br)=C\N
Product: C.C=NC(=C)/C(Br)=C\N
Reaction energy: 24 ± 1 kcal/mol
Barrier: 84 ± 1 kcal/mol